Loss of hydrogen fluoride, calculated barrier and reaction energy (electronic energies, gas phase; products apart, ions in contact; closed-shell steps only)

barrier, reaction energy in kcal/mol
CC[C@H](N=C=N)[C@H](N)F | CCC(C=N)N=C=N.F | 42 ± 1 | +19 ± 1
CCCC(S)C(C)(C)F | C=C(C)C(S)CCC.F | 60 ± 1 | +18 ± 1
FC(Cl)C1CC1 | Cl[C@H]1[C@@H]2C[C@H]12.F | 78 ± 1 | +31 ± 1
N[C@H]1OC=N[C@H]1[C@H](O)F | F.N[C@H]1OC=N[C@H]1C=O | 50 ± 1 | +17 ± 1
FCC(F)Cl | F.F/C=C\Cl | 72 ± 1 | +15 ± 1
CC(F)Cl | C=CCl.F | 67 ± 1 | +17 ± 1
C[Si](C)(C)C(F)Cl | C[Si]1(C)CC1Cl.F | 88 ± 2 | +30 ± 1
FCC1CC12C=C[CH+]C=C2 | C=C1CC12C=C[CH+]C=C2.F | 74 ± 1 | +18 ± 1
C[C@H](O)[C@H]1OC[C@H]1F | C[C@H](O)[C@@H]1C=CO1.F | 70 ± 1 | +16 ± 1
NCC(F)Cl | ClC1CN1.F | 76 ± 1 | +27 ± 1
C[C@H]1OC[C@](C)(CO)[C@]1(C)F | C=C1[C@@H](C)OC[C@]1(C)CO.F | 54 ± 1 | +16 ± 1
NCC(F)Cl | F.N/C=C\Cl | 68 ± 1 | +9 ± 1
COC(=O)C(F)Cl | F.O=C1OCC1Cl | 95 ± 1 | +9 ± 1
N#CCC(F)Cl | F.N#C/C=C\Cl | 65 ± 1 | +13 ± 1
NNS/C=C/F | C#CSNN.F | 77 ± 1 | +28 ± 1
FC1(Br)CC/C1=C(/S)C=S | F.S=CC(=S)C1=C(Br)CC1 | 44 ± 1 | +15 ± 1
OB(O)C(F)Cl | F.OB1OC1Cl | 59 ± 1 | +44 ± 1
C#CCC(F)Cl | C#C/C=C/Cl.F | 65 ± 1 | +12 ± 1
CNS[C@H](C)[C@@H](C)F | C/C=C(\C)SNC.F | 59 ± 1 | +12 ± 1
N[C@H]1C[C@@](N)(Cl)[C@]1(F)[SiH3] | F.N[C@H]1C[C@@](N)(Cl)C1=[SiH2] | 73 ± 1 | +31 ± 1
CC1=CC1(F)CP | CC1=CC/1=C\P.F | 43 ± 1 | +20 ± 1
CC1(F)N/C1=N\N | CC1=NC/1=N\N.F | 56 ± 1 | +17 ± 1
C[BH2-]OC(=[NH2+])CC(F)(F)F | C[BH2-]OC(=[NH2+])C=C(F)F.F | 73 ± 1 | +30 ± 1
C=C1[C@H]2C[C@]1(Br)O[C@]2(N)F | C=C1[C@H]2C[C@]1(Br)OC2=N.F | 36 ± 1 | +13 ± 1
OC(F)Cl | F.O=CCl | 47 ± 1 | +5 ± 1